Calculated reaction energies (electronic energies, gas phase; reactants and products apart; ±0.8 kcal/mol)

reaction, reaction energy (kcal/mol)
C1=NOC1.OC1(F)CP1 -> C1=NOC1.O=C(F)CP | -25.2
CC(=S)C1NP1.CC1SC1=C=O -> C/C(SC(=O)[C@H]1S[C@H]1C)=C1\NP1 | -32.9
CC(=S)C1NP1.CC1SC1=C=O -> CC1=C(C(=O)S[C@H](C)[C@H]2NP2)S1 | -12.6